Lowest calculated barriers found (electronic energies, gas phase; reactants and products apart; ±0.7 kcal/mol)

**CBC.O=C(O)CC(=O)F**

| product | barrier (kcal/mol) | reaction energy (kcal/mol) |
|---|---|---|
| CB(C)OC(O)CC(=O)F | 7.8 | -41.1 |
| CB(C)OC(=O)CC(=O)F.[H][H] | 20.0 | -24.1 |